Easiest reactions found, calculated (gas phase, electronic energies; reactants and products apart; closed-shell steps only; machine-learned potential)

Reactant: BrC1=CCCN1.O=C1COO1
Product: O[C@@]1([C@H]2CCN=C2Br)COO1
Barrier: 128 ± 3 kJ/mol
Reaction energy: -49 ± 3 kJ/mol

Reactant: BrC1=CCCN1.O=C1COO1
Product: OC1(N2CCC=C2Br)COO1
Barrier: 142 ± 3 kJ/mol
Reaction energy: 3 ± 3 kJ/mol

Reactant: BC1C=NC1.C=C(Br)OCF
Product: FCO[C@@H](Br)CB[C@@H]1C=NC1
Barrier: -13 ± 3 kJ/mol
Reaction energy: -177 ± 3 kJ/mol

Reactant: BC1C=NC1.C=C(Br)OCF
Product: B[C@@H]1C=N[C@H]1[C@](C)(Br)OCF
Barrier: 160 ± 3 kJ/mol
Reaction energy: -142 ± 3 kJ/mol

Reactant: C=C[C@@]1(CN)N[C@@H](C)[C@@H]1C
Product: C/C=C1/N[C@@H](C)[C@@H]1C.C=N
Barrier: 215 ± 3 kJ/mol
Reaction energy: 78 ± 3 kJ/mol

Reactant: C=C[C@@]1(CN)N[C@@H](C)[C@@H]1C
Product: C/C=C/C.C=CC(=N)CN
Barrier: 274 ± 9 kJ/mol
Reaction energy: 40 ± 3 kJ/mol

Reactant: C=C[C@@]1(CN)N[C@@H](C)[C@@H]1C
Product: C[C@@H]1N[C@@]2(CN[C@H]2C)[C@H]1C
Barrier: 305 ± 3 kJ/mol
Reaction energy: 15 ± 3 kJ/mol

Reactant: C=C[C@@]1(CN)N[C@@H](C)[C@@H]1C
Product: C[C@H]1[C@H](C)[C@@]2(CN)[C@@H](C)N12
Barrier: 317 ± 9 kJ/mol
Reaction energy: 48 ± 3 kJ/mol

Reactant: C=C[C@@]1(CN)N[C@@H](C)[C@@H]1C
Product: C.C=C[C@@]1(CN)N=C[C@@H]1C
Barrier: 437 ± 3 kJ/mol
Reaction energy: 72 ± 3 kJ/mol

Reactant: FC1=NC2CSC2=C=N1
Product: FC1=N/C#CSC/C=N\1
Barrier: 38 ± 3 kJ/mol
Reaction energy: -28 ± 3 kJ/mol

Reactant: FC1=NC2CSC2=C=N1
Product: N#CC1=CCS1.N#CF
Barrier: 128 ± 3 kJ/mol
Reaction energy: -46 ± 3 kJ/mol

Reactant: C=C=C(Cl)CO.N=NCC1CC1
Product: C=CC(Cl)(CO)N/N=C/C1CC1
Barrier: 126 ± 4 kJ/mol
Reaction energy: -183 ± 4 kJ/mol

Reactant: C=C([C@@H](C)ONC)[Si@H](N)CN
Product: C=C([C@@H](C)O)[Si@H](N)CN.C=N
Barrier: 250 ± 3 kJ/mol
Reaction energy: -72 ± 3 kJ/mol